Calculated start, saddle point and product (electronic energies, gas phase; machine-learned potential, ±0.5 kcal/mol)

CC(=C=O)C(N)C(=N)O → C[C@H]1C(=O)OC(=N)[C@H]1N

Reactant (Å):
C -0.95 -1.04 1.54
C 0.30 -0.53 0.87
C 1.34 -0.14 1.57
O 2.27 0.16 2.21
C 0.29 -0.33 -0.63
N 1.59 0.17 -1.08
C -0.77 0.67 -1.03
N -1.80 0.28 -1.66
O -0.54 1.97 -0.70
H -1.78 -0.35 1.36
H -1.24 -2.01 1.14
H -0.82 -1.13 2.62
H -0.02 -1.27 -1.10
H 2.29 -0.53 -0.88
H 1.56 0.27 -2.09
H -2.42 1.06 -1.87
H 0.35 2.05 -0.32

Transition state (Å), 34 kcal/mol above it:
C 0.16 -0.82 2.06
C 0.12 0.19 0.92
C 1.33 0.86 0.71
O 2.27 1.45 0.50
C -0.27 -0.33 -0.50
N 0.85 -0.86 -1.24
C -0.91 0.91 -1.18
N -0.75 0.93 -2.46
O -1.48 1.70 -0.36
H -0.84 -1.21 2.18
H 0.84 -1.64 1.84
H 0.46 -0.36 3.01
H -1.06 -1.06 -0.31
H 0.85 -1.86 -1.27
H 0.73 -0.50 -2.19
H -1.21 1.76 -2.84
H -0.66 1.04 0.96

Product (Å), at -28 kcal/mol:
C 0.46 -0.76 1.83
C -0.25 0.15 0.85
C 0.50 1.44 0.58
O 1.20 2.07 1.31
C -0.50 -0.39 -0.56
N 0.63 -1.19 -1.02
C -0.48 0.88 -1.38
N -0.97 1.02 -2.53
O 0.22 1.86 -0.70
H -0.12 -1.66 2.02
H 1.44 -1.05 1.45
H 0.61 -0.24 2.78
H -1.47 -0.87 -0.65
H 0.66 -2.07 -0.52
H 0.51 -1.40 -2.00
H -0.79 1.95 -2.90
H -1.21 0.46 1.27

Changing bonds at start, saddle and product (Å; atoms numbered as listed): O9–H17 0.97, 1.69, 2.81; C2–H17 2.84, 1.15, 1.09; C3–O9 3.62, 3.12, 1.38


C[N+]12C=C1[CH-]2 → C#C/C=N/C

Reactant (Å):
C 1.11 -0.27 0.13
N -0.33 -0.35 0.32
C -1.01 0.70 1.06
C -1.32 0.88 -0.30
C -1.20 -0.42 -0.84
H 1.44 -1.12 -0.45
H 1.34 0.66 -0.40
H 1.60 -0.27 1.11
H -0.43 1.34 1.71
H -0.77 -0.72 -1.79

Transition state (Å), 14 kcal/mol above it:
C 1.15 -0.37 0.14
N -0.28 -0.61 0.35
C -1.32 1.11 1.13
C -1.29 0.72 -0.14
C -1.08 -0.41 -0.82
H 1.51 -1.16 -0.53
H 1.33 0.59 -0.33
H 1.68 -0.44 1.09
H -0.45 1.66 1.49
H -0.82 -0.65 -1.84

Product (Å), at -90 kcal/mol:
C 1.30 -1.32 -0.37
N 0.26 -0.66 0.38
C -2.03 1.89 1.09
C -1.17 1.21 0.59
C -0.14 0.46 -0.07
H 0.95 -2.30 -0.67
H 1.61 -0.76 -1.26
H 2.16 -1.46 0.28
H -2.79 2.47 1.55
H 0.27 0.91 -0.98

Changing bonds at start, saddle and product (Å; atoms numbered as listed): N2–C3 1.45, 2.16, 3.50; N2–C4 1.70, 1.74, 2.36